Isomers by computed energy, kJ/mol (gas phase, no zero-point energy; best shapes found)

CC1(CN)OCC1=O < CC1(OCC=O)CN1 < CC1(O/C=C/O)CN1 < [CH2-]/[NH+]=C(\C)OCC=O
0, 66 ± 2, 104 ± 2, 165 ± 2

---

FCC1CNCN1 < CNCC(=N)CF < CN/C=C(/N)CF < CNC/C(N)=C\F
0, 29 ± 2, 38 ± 2, 46 ± 2

---

COC(=O)/C=C\C(C)(O)F < COC(=O)[C@H]1[C@@H](O)[C@@]1(C)F < CO/C(O)=C/C(C)(F)C=O < CO/C(O)=C1/[C@@H](O)[C@@]1(C)F
0, 77 ± 3, 98 ± 3, 223 ± 3

---

O=C1CC=C1/C(O)=N\S < C=CC(=O)/C=C(\O)N=S < O=C1CCC1C(=O)N=S < C[C@@H]1C(=O)[C@H]1C(=O)N=S < O=C(N=S)[C@H]1[C@@H]2C[C@@]21O
0, 26 ± 9, 48 ± 9, 125 ± 9, 197 ± 9

---

FC1(Cl)CCC=C=C1[SiH2]Cl < FC1(Cl)CCC=C=C(Cl)[SiH2]1 < F[C@]1(Cl)[SiH2]C(Cl)=C[C@H]2C[C@@H]21
0, 85 ± 3, 116 ± 3

---

CC1=CCC(C)CO1 < C=C(C)CCC(C)=O < C=C(C)C/C=C(/C)O < C=CC(C)O/C=C\C < C=C=CCC(C)CO
0, 8 ± 1, 45 ± 1, 108 ± 1, 137 ± 1

---

CN=C=C(O)OC < COC=C=[N+](C)[O-] < COC#CN(C)O
0, 172 ± 2, 212 ± 2

---

O=C(Br)[C@]12CNC=C[C@H]1O2 < C=NC/C=C\C(=O)C(=O)Br < O=C(Br)C12C=CCN(C1)O2 < C=C(/C=C\CN=O)C(=O)Br < O=[N+]1CC=C/C(=C(/[O-])Br)C1 < C=[N+]1CC=C/C(=C(\[O-])Br)O1
0, 9 ± 3, 165 ± 3, 181 ± 3, 188 ± 9, 264 ± 3

---

C=NC(=C)C(C)(C)CC < C=C1N(C)C(C)C1(C)C < C#CC(C)(C)C(C)NC
0, 13 ± 3, 83 ± 3

---

O=C=CPC(Cl)C(=O)CBr < O[C@]12CP1[C@@H](Cl)/C(=C\Br)O2 < O=C(CBr)C(Cl)P1=CC=1O < OC1(O/C(=C\Cl)CBr)C=P1
0, 45 ± 3, 93 ± 3, 156 ± 3